Lowest calculated barriers found (electronic energies, gas phase; relative to separate molecules; products apart, ions in contact; closed-shell steps only; from a machine-learned potential)

C=C1N[SiH2][SiH2]C(=O)C1O
- C=C1N[SiH2][SiH2][C@@]2(O)O[C@H]12: activation energy 235 ± 3 kJ/mol   ΔE = 132 ± 3 kJ/mol
- CC1=[NH+][SiH-][SiH2]C(=O)C1O: activation energy 238 ± 3 kJ/mol   ΔE = 70 ± 3 kJ/mol
- C=C(C=O)N[SiH2][SiH3].[C-]#[O+]: activation energy 240 ± 3 kJ/mol   ΔE = 28 ± 3 kJ/mol
- CC1=N[SiH2][SiH2]C(=O)C1O: activation energy 270 ± 3 kJ/mol   ΔE = -6 ± 3 kJ/mol
- C=C(N[SiH2]O)C1OC1=[SiH2]: activation energy 272 ± 3 kJ/mol   ΔE = 98 ± 3 kJ/mol
- C=C=N[SiH2][SiH2]C(=O)CO: activation energy 420 ± 3 kJ/mol   ΔE = 87 ± 3 kJ/mol
- C=C(C=O)N[SiH2][SiH2]C=O: activation energy 427 ± 3 kJ/mol   ΔE = 35 ± 3 kJ/mol

NC=C=C(/N=N/O)NON
- N=C(/N=N/O)/C(=C\N)[NH2+][O-]: activation energy 49 ± 3 kJ/mol   ΔE = -179 ± 3 kJ/mol

CC(C)(O)C(=O)C(O)F
- CC(C)(O)C(=O)C=O.F: activation energy 195 ± 3 kJ/mol   ΔE = 58 ± 3 kJ/mol
- CC(C)(O)[C@@]1(O)O[C@@H]1F: activation energy 200 ± 3 kJ/mol   ΔE = 81 ± 3 kJ/mol
- CC(C)(O)/C(O)=C(/O)F: activation energy 352 ± 3 kJ/mol   ΔE = 78 ± 3 kJ/mol

CC(=N)N.OC(CCl)N=S
- CC(N)=[NH2+].O/C(CCl)=N\[S-]: activation energy 16 ± 9 kJ/mol   ΔE = -159 ± 9 kJ/mol

CCN(O)PO
- CCN=[PH](O)O: activation energy 180 ± 9 kJ/mol   ΔE = -227 ± 2 kJ/mol
- CC/N=P/O.O: activation energy 210 ± 2 kJ/mol   ΔE = -142 ± 2 kJ/mol
- C/C=N\O.OP: activation energy 251 ± 2 kJ/mol   ΔE = 89 ± 2 kJ/mol
- C=C.ONPO: activation energy 325 ± 2 kJ/mol   ΔE = 97 ± 2 kJ/mol

C/C=C(/CC)CC#N
- C#N.C=CC(=C)CC: activation energy 258 ± 2 kJ/mol   ΔE = 116 ± 2 kJ/mol
- C=CC1(CC)CC1=N: activation energy 306 ± 2 kJ/mol   ΔE = 163 ± 2 kJ/mol
- C/C=C(/CC)C1C=N1: activation energy 341 ± 9 kJ/mol   ΔE = 180 ± 2 kJ/mol
- C/C=C1\C[C]NC1C: activation energy 370 ± 9 kJ/mol   ΔE = 153 ± 2 kJ/mol
- C/C=C1/CCC(=N)C1: activation energy 401 ± 3 kJ/mol   ΔE = 4 ± 2 kJ/mol
- C/C=C1\CC(=N)C1C: activation energy 433 ± 3 kJ/mol   ΔE = 88 ± 2 kJ/mol